Calculated relative energies of isomers, kcal/mol (electronic energies, gas phase; best shapes found; ±0.6 kcal/mol)

isomer,energy
CB(C)NC[SiH3],0.0
C[B-]1(C)[NH2+]C1[SiH3],25.9
C[BH-](C)/[NH+]=C/[SiH3],38.5

isomer,energy
CC(N)(O)COB/C(Cl)=C1/CN1,0.0
CC(C)(O)NOB/C(Cl)=C1/CN1,32.1
BONC(C)(O)C/C(Cl)=C1/CN1,49.2
CC1(O)C[O+]([BH2-]/C(Cl)=C2/CN2)N1,90.0

isomer,energy
NC(=O)C[C@@H]1C[C@H]1F,0.0
N=C(O)C[C@@H]1C[C@H]1F,11.9
N/C(O)=C/[C@@H]1C[C@H]1F,21.5

isomer,energy
CN(C=O)C(C)(C)F,0.0
CO/C=N/C(C)(C)F,12.2
COC(C)/N=C(/C)F,19.1

isomer,energy
C[C@@H]1C[C@](C)(SNO)CN1,0.0
CC1(CN)CCCONS1,3.8
C=CCC(C)(CN)SNO,12.2

isomer,energy
NCC(C=O)CF,0.0
N/C=C(\CO)CF,3.8
N/C=C(/CO)CF,4.6
C=C(CN)OCF,9.7
NC/C(=C/F)CO,11.0
NCC1(F)COC1,16.8
NCC1(CF)CO1,19.1